Calculated reactions, lowest barriers found (gas phase, electronic energies; reactants and products apart; closed-shell steps only; machine-learned potential)

Start: Cc1ccc(C(=S)CC2CO2)cc1
  CC(=O)CC(=S)c1ccc(C)cc1   barrier 62 ± 2 kcal/mol; energy change -29 ± 1 kcal/mol
  Cc1ccc(C(=S)CCC=O)cc1   barrier 62 ± 2 kcal/mol; energy change -22 ± 1 kcal/mol

* * *

Start: O=C(O)CCC(=S)C(F)F
  OC1=CCC(S)(C(F)F)O1   barrier 46 ± 1 kcal/mol; energy change 19 ± 1 kcal/mol
  OC1(O)CCC(=C(F)F)S1   barrier 53 ± 1 kcal/mol; energy change 15 ± 1 kcal/mol
  O=C(O)C/C=C(/S)C(F)F   barrier 63 ± 1 kcal/mol; energy change 4 ± 1 kcal/mol
  O=C1CCC(C(F)F)SO1   barrier 71 ± 1 kcal/mol; energy change 10 ± 1 kcal/mol
  CCC(=S)C(F)F.O=C=O   barrier 78 ± 1 kcal/mol; energy change -4 ± 1 kcal/mol

* * *

Start: C=C(C)/C=N/Cl.CS[C@H]1C[C@H]1O
  CS[C@H]1C[C@H]1OC(C)(C)/C=N/Cl   barrier 52 ± 1 kcal/mol; energy change -12 ± 1 kcal/mol

* * *

Start: CC(=N)P(C)[SiH]1CO1
  CC1=[NH+]C[SiH]([O-])P1C   barrier 50 ± 1 kcal/mol; energy change -24 ± 1 kcal/mol
  CC(=N)P(C)[Si-]1C[OH+]1   barrier 56 ± 1 kcal/mol; energy change 25 ± 1 kcal/mol
  CC(=N)P(C)[SiH2]C=O   barrier 59 ± 1 kcal/mol; energy change 9 ± 1 kcal/mol
  C.CP(C#N)[SiH]1CO1   barrier 98 ± 1 kcal/mol; energy change 3 ± 1 kcal/mol

* * *

Start: CCOC(=O)P.O=CSNNP
  CCOC(=P)OC(O)SNNP   barrier 40 ± 1 kcal/mol; energy change 20 ± 1 kcal/mol
  CCOC(O)(P)N(P)NSC=O   barrier 45 ± 1 kcal/mol; energy change 2 ± 1 kcal/mol
  CCOC(P)OPNNSC=O   barrier 51 ± 1 kcal/mol; energy change -10 ± 1 kcal/mol
  CCOC(=O)POCSNNP   barrier 59 ± 1 kcal/mol; energy change -16 ± 1 kcal/mol
  CCOPNNSC=O.O=CP   barrier 60 ± 1 kcal/mol; energy change 3 ± 1 kcal/mol

* * *

Start: C=C[C@](Cl)([C@H](C)F)[C@H](C)Cl
  C[C@H](F)/C(=C\CCl)[C@H](C)Cl   barrier 54 ± 2 kcal/mol; energy change 1 ± 1 kcal/mol
  C=C/C(=C(\C)F)C(C)Cl.Cl   barrier 59 ± 1 kcal/mol; energy change 16 ± 1 kcal/mol
  C/C=C(\Cl)C(C)Cl.C=CF   barrier 63 ± 1 kcal/mol; energy change 25 ± 1 kcal/mol
  C/C=C(/Cl)C(C)F.C=CCl   barrier 63 ± 1 kcal/mol; energy change 27 ± 1 kcal/mol
  C/C=C(\Cl)C(C)F.C=CCl   barrier 63 ± 1 kcal/mol; energy change 25 ± 1 kcal/mol
  C=CC(Cl)(C=C)C(C)F.Cl   barrier 65 ± 1 kcal/mol; energy change 22 ± 1 kcal/mol
  C=CC(Cl)(C=C)C(C)Cl.F   barrier 68 ± 1 kcal/mol; energy change 18 ± 1 kcal/mol
  C=C=C([C@H](C)F)[C@H](C)Cl.Cl   barrier 70 ± 1 kcal/mol; energy change 27 ± 1 kcal/mol
  C=C[C@H](C)C(Cl)(Cl)[C@H](C)F   barrier 70 ± 1 kcal/mol; energy change 3 ± 1 kcal/mol